Calculated reactions, lowest barriers found (gas phase, electronic energies; products apart; from a machine-learned potential)

From CC(C(F)=S)C(C)(C)CS

| product | barrier (kcal/mol) | reaction energy (kcal/mol) | kind |
|---|---|---|---|
| C[C@@H]1C(C)(C)CS[C@]1(F)S | 29.0 ± 0.7 | -10.8 ± 0.7 |  |
| C[C@@H]1C(C)(C)CS[C@@]1(F)S | 29.6 ± 0.8 | -12.0 ± 0.7 |  |
| C/C=C(\F)S.CC(C)=CS | 50.5 ± 0.7 | 30.9 ± 0.7 |  |
| C/C=C(/F)S.CC(C)=CS | 51.6 ± 0.7 | 30.7 ± 0.7 |  |
| C/C=C(/F)S.C=C(C)CS | 53.6 ± 0.7 | 32.7 ± 0.7 |  |
| CC(=C=S)C(C)(C)CS.F | 63.5 ± 0.7 | 18.9 ± 0.7 | loss of hydrogen fluoride |
| CC(C=S)C(C)(C)CSF | 73.8 ± 2.1 | 20.8 ± 0.7 |  |
| CC[C@@](C)(S)[C@@H](C)C(F)=S | 89.0 ± 0.7 | 1.6 ± 0.7 |  |


From CC(C)(C#CCF)CO

| product | barrier (kcal/mol) | reaction energy (kcal/mol) | kind |
|---|---|---|---|
| C=O.CC(C)=C=CCF | 47.2 ± 0.6 | 18.3 ± 0.6 | loss of formaldehyde |
| C=C=C(F)C(C)(C)CO | 62.6 ± 0.6 | 1.3 ± 0.6 | [1,3] shift of a group |
| CC1(C)CO/C1=C/CF | 75.3 ± 0.7 | -9.2 ± 0.6 |  |
| C=O.CC(C)C#CCF | 93.7 ± 0.6 | 21.2 ± 0.6 | loss of formaldehyde |


From NC(=O)c1ncccc1CO

| product | barrier (kcal/mol) | reaction energy (kcal/mol) | kind |
|---|---|---|---|
| N=C(O)c1ncccc1CO | 48.7 ± 0.8 | 17.2 ± 0.8 | [1,3] hydrogen shift |
| C=O.NC(=O)c1ccccn1 | 97.0 ± 0.8 | 21.7 ± 0.8 | loss of formaldehyde |